Isomers by computed energy, kcal/mol (gas phase, no zero-point energy; best shapes found; ±0.6 kcal/mol)

CC(=C=O)C(C)N < C=C=C(O)C(C)N < CC(N)C1=C(O)C1
0.0, 19.4, 40.3

O=C1[C@@H](Cl)C=N[C@@H]1O < O=C[C@]1(O)N=C[C@@H]1Cl < O=C[C@@]1(O)N=C[C@@H]1Cl < OC1O/C1=N/C=C\Cl < O[C@@H]1O[C@@]12N=C[C@@H]2Cl
0.0, 17.6, 19.9, 34.7, 38.7